Computed activation energies (gas phase, electronic energies; relative to separate molecules; machine-learned potential, ±0.6 kcal/mol)

C1C[S:2]N=[CH:1]1.COC1[CH:3]=[N:4]1>>COC1[CH:3]2[CH:1]3CC[S:2](=N3)[N:4]12
formed C1–C3, S2–N4
Ea = 13.9 kcal/mol

C1=[N:1]SC[CH2:2]1.COC1[CH:3]=[N:4]1>>CO[C@H]1[C@H:3]([N:1]2C=[CH:2]CS2)[NH:4]1
broken C2–H5; formed N1–C3, H5–N4
Ea = 33.9 kcal/mol

CP(C)[N:3](C=[O:4])[C:2](=O)[OH:1]>>CP(C)/[N:3]=C/[OH:4].O=[C:2]=[O:1]
broken O1–H5, C2–N3; formed O4–H5
Ea = 13.8 kcal/mol

CP(C)[N:2](C(O)=[O:1])[CH:3]=O>>CP(C)/[N:2]=C(\O)[O:1][CH:3]=O
broken N2–C3; formed O1–C3
Ea = 39.0 kcal/mol

C[P:2]([N:1](C=[O:4])C(=O)O)[CH3:3]>>C[P:2]=[CH2:3].O=C(O)/[N:1]=C/[OH:4]
broken N1–P2, C3–H5; formed O4–H5
Ea = 47.7 kcal/mol

CP(C)[N:3](C=O)[C:2](=O)[OH:1]>>CP(C)[NH:3]C=O.O=[C:2]=[O:1]
broken O1–H4, C2–N3; formed N3–H4
Ea = 51.2 kcal/mol

C[P:3]([N:2](C=O)C(O)=[O:1])[CH3:4]>>C[P:3]=[CH2:4].O=C[N:2]=C(O)[OH:1]
broken N2–P3, C4–H5; formed O1–H5
Ea = 53.8 kcal/mol

C[P:2]([N:1](C=O)C(=O)O)[CH3:3]>>C[P:2]=[CH2:3].O=C[NH:1]C(=O)O
broken N1–P2, C3–H4; formed N1–H4
Ea = 69.6 kcal/mol

CC[C@@]1(CCS)C[O:1][C@@H:2]([OH:3])C1>>CCC(CCS)(C[OH:1])C[CH:2]=[O:3]
broken O1–C2, O3–H4; formed O1–H4
Ea = 45.4 kcal/mol

CC[C@@]1([CH2:1][CH2:2][SH:3])CO[C@@H](O)C1>>CC[C@@]1([CH:1]=[CH2:2])CO[C@@H](O)C1.[SH2:3]
broken C1–H4, C2–S3; formed S3–H4
Ea = 74.3 kcal/mol

CC[C@@]1(CCS)C[O:1][C@@H:2](O)[CH2:3]1>>CCC(CCS)(C[OH:1])/[CH:3]=[CH:2]\O
broken O1–C2, C3–H4; formed O1–H4
Ea = 88.5 kcal/mol